Calculated relative energies of isomers, kcal/mol (electronic energies, gas phase; best shapes found; from a machine-learned potential, ±0.6 kcal/mol)

O=C1CC[C@@H]2COB[C@@H]12 < O=CC1BC=C(O)CC1 < O=C1CC[C@H]2B[C@@H]1OC2 < C=CCCC(=O)C1BO1 < O=C1CCC2C[O+]=C[BH-]12 < C1CC23[OH+][B-]24C1COC43
0.0, 21.9, 39.0, 40.1, 47.6, 90.8

CCC(C)(C=S)OC=O < C[C@]1(C=S)CC[C@@H](O)O1 < CC(O)(C=S)CCC=O
0.0, 0.7, 6.1